Computed reactant, transition state and product (gas phase, electronic energies; from a machine-learned potential, ±2 kJ/mol)

CC(C)(C)OC=N → C=C(C)C.NC=O

Reactant (Å):
C 0.128 -1.664 0.979
C 0.108 -0.319 0.276
C -0.365 0.769 1.227
C 1.472 -0.009 -0.318
O -0.872 -0.532 -0.786
C -1.198 0.436 -1.644
N -0.718 1.610 -1.660
H 0.831 -1.635 1.811
H 0.434 -2.447 0.288
H -0.861 -1.905 1.364
H -1.384 0.565 1.551
H -0.328 1.746 0.757
H 0.279 0.772 2.106
H 1.471 0.952 -0.822
H 2.212 0.010 0.482
H 1.756 -0.786 -1.028
H -1.947 0.053 -2.335
H -1.143 2.131 -2.419

Transition state (Å), 183 kJ/mol above it:
C -0.235 -1.590 0.830
C 0.403 -0.283 0.489
C -0.137 0.915 1.007
C 1.841 -0.318 0.096
O -0.209 -0.400 -1.462
C -1.141 0.403 -1.746
N -1.103 1.658 -1.350
H 0.143 -1.899 1.809
H 0.013 -2.356 0.101
H -1.316 -1.494 0.903
H -0.970 0.811 1.692
H -0.622 1.457 -0.058
H 0.590 1.674 1.280
H 2.148 0.634 -0.327
H 2.433 -0.505 0.997
H 2.031 -1.111 -0.622
H -2.012 0.015 -2.293
H -1.983 2.133 -1.517

Product (Å), at -4 kJ/mol:
C -0.242 -1.214 1.298
C 0.483 0.083 1.106
C -0.047 1.255 1.471
C 1.828 -0.018 0.456
O -0.108 -1.151 -2.189
C -0.963 -0.341 -2.486
N -1.340 0.701 -1.714
H 0.341 -1.881 1.935
H -0.366 -1.717 0.337
H -1.219 -1.067 1.754
H -1.019 1.307 1.945
H -0.909 0.847 -0.814
H 0.493 2.182 1.331
H 2.306 0.955 0.367
H 2.479 -0.675 1.035
H 1.725 -0.461 -0.537
H -1.513 -0.391 -3.436
H -2.053 1.329 -2.029

Changing bonds at start, saddle and product (Å; atoms numbered as listed): C2–O5 1.46, 2.05, 3.57; C3–H12 1.09, 1.29, 2.48; N7–H12 2.45, 1.39, 1.01


C=C/N=C/C(=C)CCN → NCCC1=CN=CCC1 (ring closure (ring of 6))

Reactant (Å):
C -2.832 -0.939 -2.641
C -2.078 -1.864 -2.039
N -0.860 -1.605 -1.401
C -0.826 -0.675 -0.527
C 0.410 -0.243 0.151
C 1.594 -0.754 -0.199
C 0.197 0.780 1.237
C 1.413 1.156 2.067
N 2.379 1.921 1.279
H -2.532 0.099 -2.659
H -3.734 -1.221 -3.161
H -2.338 -2.913 -2.088
H -1.749 -0.157 -0.240
H 1.642 -1.502 -0.977
H 2.510 -0.415 0.262
H -0.574 0.400 1.913
H -0.230 1.687 0.794
H 1.904 0.246 2.415
H 1.065 1.692 2.956
H 3.171 2.180 1.850
H 1.957 2.784 0.961

Transition state (Å), 202 kJ/mol above it:
C -1.523 -0.744 -2.251
C -1.517 -2.039 -1.672
N -1.154 -2.285 -0.438
C -1.135 -1.173 0.376
C -0.106 -0.264 0.266
C 0.661 -0.375 -0.908
C -0.093 0.977 1.117
C 1.203 1.173 1.900
N 2.285 1.582 1.005
H -1.666 0.153 -1.676
H -1.581 -0.668 -3.328
H -1.583 -2.897 -2.331
H -2.047 -0.905 0.902
H 0.818 -1.334 -1.374
H 1.297 0.445 -1.207
H -0.926 0.927 1.821
H -0.256 1.863 0.495
H 1.488 0.228 2.363
H 1.021 1.891 2.707
H 3.171 1.571 1.491
H 2.135 2.535 0.699

Product (Å), at -91 kJ/mol:
C -0.755 -0.734 -2.166
C -1.217 -2.041 -1.584
N -1.496 -2.196 -0.346
C -1.323 -1.068 0.488
C -0.529 -0.028 0.189
C 0.131 -0.009 -1.163
C -0.259 1.052 1.195
C 1.124 0.971 1.838
N 2.176 1.260 0.863
H -1.643 -0.129 -2.379
H -0.242 -0.898 -3.112
H -1.343 -2.902 -2.234
H -1.826 -1.136 1.443
H 1.113 -0.484 -1.092
H 0.314 1.016 -1.482
H -1.007 0.993 1.988
H -0.367 2.034 0.724
H 1.280 -0.042 2.208
H 1.143 1.642 2.705
H 3.087 1.123 1.281
H 2.131 2.234 0.590

Changing bonds at start, saddle and product (Å; atoms numbered as listed): C1–C6 5.06, 2.59, 1.52